Retro-[2+2] cycloaddition, calculated (gas phase, no zero-point energy; products apart; closed-shell steps only)

reaction energy, barrier in kJ/mol
C[C@]1([SiH2]O)OC[C@@H]1CO>>C=CCO.CC(=O)[SiH2]O  +22 ± 3  270 ± 3
S=C=C(Cl)[C@H](Br)C[C@@H]1NCO1>>C=O.N=CCC(Br)C(Cl)=C=S  +25 ± 3  171 ± 3
C[C@H]1OC(=O)[C@@H]1N(C)C>>C/C=C/N(C)C.O=C=O  -61 ± 3  174 ± 3
CCC1(OCF)OCS1>>C=S.CCC(=O)OCF  -11 ± 3  117 ± 3
CC1(F)CCC1=C=O>>C=C(C)F.C=C=C=O  +151 ± 2  279 ± 9
C=C1C(=O)SC12CC2>>C=C=C1CC1.O=C=S  +89 ± 2  274 ± 3
CO[C@H]1[C@H](C)CN1OC>>C/C=C/OC.C=NOC  +55 ± 3  277 ± 9
S=C=C(Cl)[C@H](Br)C[C@@H]1NCO1>>C=N.O=CCC(Br)C(Cl)=C=S  +11 ± 3  178 ± 3
C[C@H]1N[C@]2(C)OCNS[C@]12C>>CC1=C(C)SNCO1.CC=N  +67 ± 3  316 ± 9
C=NC1(CC)COB1O>>C=NC(=C)CC.O=BO  +32 ± 3  162 ± 3